Calculated reactions, lowest barriers found (gas phase, electronic energies; from a machine-learned potential, ±0.6 kcal/mol)

**O=C(O)CC(=O)/C=C(\O)Cc1ccccc1**
→ O=C(O)C/C(O)=C/C(=O)Cc1ccccc1: Ea = 4.0 kcal/mol, reaction energy -0.3 kcal/mol  ([1,5] hydrogen shift)